Calculated barriers (gas phase, no zero-point energy; relative to separate molecules; closed-shell steps only)

NC/N=C(\O)CN

| product | barrier (kJ/mol) |
|---|---|
| C=NC(=O)CN.N | 89 ± 2 |
| NCNC1(O)CN1 | 283 ± 2 |
| C=NC(N)(O)CN | 326 ± 2 |
| C=N.O.[C-]#[N+]CN | 346 ± 2 |

* * *

CC(C)OC(=O)Cc1ccco1

| product | barrier (kJ/mol) |
|---|---|
| C=CC.O=C(O)Cc1ccco1 | 217 ± 2 |
| CC(C)O/C(O)=C\c1ccco1 | 286 ± 2 |
| CC(C)O.O=C=Cc1ccco1 | 313 ± 2 |
| CC(C)OC(=O)C=C=C/C=C\O | 352 ± 2 |
| CC(C)OC(=O)/C=C1\C=CCO1 | 359 ± 2 |

* * *

C=C(CC(C)O)OCC

| product | barrier (kJ/mol) |
|---|---|
| C=C(C)OCC.CC=O | 170 ± 2 |
| C=C.CC(=O)CC(C)O | 199 ± 2 |
| C=C(C)OCC.C=CO | 270 ± 2 |
| C=CCC(=C)OCC.O | 325 ± 2 |
| CCO[C@H]1CO[C@H](C)C1 | 378 ± 2 |

* * *

CC(N)C#CBr.CN(S)C=O

| product | barrier (kJ/mol) |
|---|---|
| CC(N)=C=C(Br)C(O)N(C)S | 158 ± 3 |
| C[C@H](C#CBr)N[C@H](O)N(C)S | 166 ± 3 |

* * *

CC#CN(CCO)C(C)CC

| product | barrier (kJ/mol) |
|---|---|
| CC[C@H](C)N1[C][C@H](C)OCC1 | 211 ± 3 |
| CC[C@H](C)N1[C][C@@H](C)OCC1 | 211 ± 3 |
| C=O.CC#CN(C)C(C)CC | 424 ± 3 |

* * *

CCCC(CC)C(N)N

| product | barrier (kJ/mol) |
|---|---|
| CCCC(C=N)CC.N | 246 ± 3 |
| CCC/C(=C\N)CC.N | 306 ± 3 |
| CCC/C(=C/N)CC.N | 313 ± 3 |